Loss of acetone, calculated (electronic energies, gas phase; products apart; closed-shell steps only; from a machine-learned potential, ±0.6 kcal/mol)

barrier, reaction energy in kcal/mol
C=C(OC(C)(C)O)N(C)C | CC(=O)N(C)C.CC(C)=O | 20.7 | -14.8
CC(O)CN(N)C=O | CC(C)=O.N/N=C/O | 84.5 | +18.0
CN(CO)C(C)(C)O | CC(C)=O.CNCO | 40.3 | +10.5
C=C(OC(C)(C)O)N(C)C | C=C(O)N(C)C.CC(C)=O | 43.6 | +9.1